Calculated reactions (gas phase, electronic energies; relative to the pair in contact; products in contact)

C#CCC1=CC[CH2:1]1.C[O-:2] → C#CCC1=CC[CH-:1]1.C[OH:2] (hydrogen transfer between molecules): broken C1–H3; formed H3–O2; barrier 0.31 ± 0.02 eV; reaction energy +0.24 ± 0.02 eV

C#CCC1=[CH:1]CC1.C[O-:2] → C#CC[C-]1CC[CH:1]1[O:2]C (addition): formed C1–O2; barrier 0.32 ± 0.02 eV; reaction energy +0.11 ± 0.02 eV


C[O-:2].FC(F)(F)C1=C[CH2:1]C1 → C[OH:2].FC(F)(F)C1=C[CH-:1]C1 (hydrogen transfer between molecules): broken C1–H3; formed H3–O2; barrier 0.15 ± 0.03 eV; reaction energy -0.11 ± 0.03 eV

C[O-:3].FC(F)(F)[C:1]1=CC[CH2:2]1 → C[O:3][CH2:2]C/C=[C-:1]/C(F)(F)F (two become one): broken C1–C2; formed C2–O3; barrier 1.15 ± 0.03 eV; reaction energy -0.51 ± 0.03 eV


C1C[CH:2]=[CH:1]1.C[O+]=[CH2:3] → C/[O+]=[CH:3]/[CH:1]1CC[CH2:2]1 (addition): broken C3–H4; formed C1–C3, C2–H4; barrier 0.34 ± 0.01 eV; reaction energy -1.46 ± 0.01 eV

C1=[CH:1]C[CH2:2]1.C[O+:4]=[CH2:3] → C[O+:4]([CH:1]1C=[CH:2]C1)[CH3:3] (addition): broken C2–H5; formed C1–O4, H5–C3; barrier 0.88 ± 0.02 eV; reaction energy -0.53 ± 0.01 eV

C1=C[CH2:2][CH2:1]1.C[O+]=[CH2:3] → CO[CH2:3][CH+:1]/C=C\[CH3:2] (two become one): broken C1–C2, C1–H4; formed C1–C3, C2–H4; barrier 1.35 ± 0.01 eV; reaction energy -0.99 ± 0.01 eV


C1=C([SH:1])CC1.[O-]N=[O:2] → C1=C([S-:1])CC1.O=N[OH:2] (hydrogen transfer between molecules): broken S1–H3; formed H3–O2; barrier 0.02 ± 0.03 eV; reaction energy -0.12 ± 0.03 eV

SC1=[CH:1][CH2:2]C1.[O-]N=[O:3] → O=N[O:3]/[CH:1]=C(\S)C[CH2-:2] (two become one): broken C1–C2; formed C1–O3; barrier 3.42 ± 0.02 eV; reaction energy +2.44 ± 0.09 eV